Loss of water, calculated (gas phase, no zero-point energy; products apart; closed-shell steps only; ±0.5 kcal/mol)

(reaction energy, barrier; kcal/mol)
B[C@]1(C)CC[C@@H]1O → BC1(C)C=CC1.O: 18.9, 74.2
C=C(CCO)C(C)S → C=CC(=C)C(C)S.O: 10.6, 70.4
C=C(Cl)CC(O)OC[SiH3] → C=C(Cl)/C=C\OC[SiH3].O: 19.5, 68.7
CNOC(O)NC → C/N=C\ONC.O: 16.7, 48.3